Computed reactions, easiest found (electronic energies, gas phase; products apart; from a machine-learned potential)

# N=C[C@@H](Br)[C@@H](N)C1=CCC1
1. N/C=C/Br.N=CC1=CCC1; barrier 1.77 ± 0.03 eV, ΔE = +0.99 ± 0.03 eV
2. N/C(=C/C(N)Br)C1=CCC1; barrier 2.32 ± 0.03 eV, ΔE = -0.31 ± 0.03 eV
3. N[C@@H]1[C@H](Br)C=NC12CCC2; barrier 2.45 ± 0.03 eV, ΔE = -0.87 ± 0.03 eV
4. N[C@@H]1C(Br)=CN[C@@H]2CC[C@H]12; barrier 3.00 ± 0.03 eV, ΔE = -0.67 ± 0.03 eV
# CC(F)C(=N)NC#N
1. CC(F)C#N.N=C=N; barrier 1.83 ± 0.02 eV, ΔE = +0.74 ± 0.02 eV
2. CC(F)/C(N)=N\C#N; barrier 1.88 ± 0.02 eV, ΔE = -0.40 ± 0.02 eV  ([1,3] hydrogen shift)
3. C=CC(=N)NC#N.F; barrier 2.67 ± 0.02 eV, ΔE = +0.67 ± 0.02 eV  (loss of hydrogen fluoride)
4. C/C(F)=C(\N)NC#N; barrier 3.05 ± 0.02 eV, ΔE = +0.51 ± 0.02 eV  ([1,3] hydrogen shift)
5. CC(F)C(=N)N=C=N; barrier 3.74 ± 0.03 eV, ΔE = +0.26 ± 0.02 eV
6. CCF.N#CN=C=N; barrier 4.31 ± 0.02 eV, ΔE = +1.38 ± 0.02 eV
# CC1=C(C(O)P)NCC=C=N1
1. CC1=NC=CCN[C@@]12P[C@@H]2O; barrier 1.33 ± 0.04 eV, ΔE = -1.11 ± 0.03 eV
2. C[C@@H]1N=C=CCN[C@@]12P[C@H]2O; barrier 2.15 ± 0.03 eV, ΔE = +0.07 ± 0.03 eV
3. CC1=[N+]=C=CCN[C@@H]1[C@H]([O-])P; barrier 3.17 ± 0.09 eV, ΔE = +2.41 ± 0.09 eV  ([1,3] hydrogen shift)